Computed reactions, easiest found (electronic energies, gas phase; products apart; closed-shell steps only)

C#CC1=NC[C@H](Br)[C@@H]1C

| product | barrier (kcal/mol) | reaction energy (kcal/mol) |
|---|---|---|
| Br.C#CC1=NC=CC1C | 53 ± 1 | 17 ± 1 |
| C=C=C=NCC(Br)C=C | 56 ± 1 | 30 ± 1 |
| C#CC1=NCCC1(C)Br | 61 ± 1 | -2 ± 1 |
| C.C#CC1=CC(Br)C=N1 | 81 ± 1 | 21 ± 1 |
| C=C=C1N=C[C@H](Br)[C@@H]1C | 86 ± 1 | -1 ± 1 |
| C#C[C@]12C[C@H]1[C@@H](Br)CN2 | 89 ± 2 | 17 ± 1 |

N#C[C@@]12C=C[C@@H](C1)C2

| product | barrier (kcal/mol) | reaction energy (kcal/mol) |
|---|---|---|
| N#CC1=C[C@H]2C[C@H]2C1 | 35 ± 2 | -20 ± 1 |
| N#C[C@]12CC=C[C@H]1C2 | 40 ± 2 | -18 ± 1 |

CC(=N)C/N=C/N

| product | barrier (kcal/mol) | reaction energy (kcal/mol) |
|---|---|---|
| CC(=N)CNC=N | 48 ± 1 | -2 ± 1 |
| C[C@H]1C=N[C@@H](N)N1 | 57 ± 1 | -1 ± 1 |
| C=C(C)N.N#CN | 61 ± 1 | 15 ± 1 |
| C=C1CNC(N)N1 | 61 ± 1 | 4 ± 1 |
| CC1(N)CN1C=N | 68 ± 1 | 20 ± 1 |
| C=C(N)C/N=C/N | 71 ± 1 | 4 ± 1 |
| C.N#CC/N=C/N | 101 ± 1 | 6 ± 1 |

CC1=[S+]CN=C1[O-]

| product | barrier (kcal/mol) | reaction energy (kcal/mol) |
|---|---|---|
| C=NC(=O)C(C)=S | 4 ± 1 | -5 ± 1 |
| C=C1SCN=C1O | 24 ± 1 | -24 ± 1 |
| C=CSCN=C=O | 48 ± 1 | -15 ± 1 |

C/C(O)=[O+]/Cc1ccncc1

| product | barrier (kcal/mol) | reaction energy (kcal/mol) |
|---|---|---|
| CC(=O)OCC1=CC=[N+]=CC1 | 26 ± 1 | 20 ± 1 |

O=C1OC=CC1(F)Cl

| product | barrier (kcal/mol) | reaction energy (kcal/mol) |
|---|---|---|
| O=C/C=C(/F)C(=O)Cl | 34 ± 1 | 8 ± 1 |
| O=C/C=C(/Cl)C(=O)F | 42 ± 1 | 2 ± 1 |
| O=C1OC(Cl)C=C1F | 45 ± 1 | -5 ± 1 |

C[C@]1(CO)[C@H](O)CC[C@H]1Cl

| product | barrier (kcal/mol) | reaction energy (kcal/mol) |
|---|---|---|
| C[C@@]1(CO)C=CC[C@H]1O.Cl | 50 ± 1 | 19 ± 1 |
| CC[C@@H](Cl)[C@](C)(C=O)CO | 85 ± 1 | 7 ± 1 |
| C[C@@H](CO)[C@H](Cl)CCC=O | 89 ± 1 | 8 ± 1 |
| C=O.C[C@@H]1[C@H](O)CC[C@H]1Cl | 96 ± 1 | 22 ± 1 |

C[C@]12OCO[C@H]1SC2=O

| product | barrier (kcal/mol) | reaction energy (kcal/mol) |
|---|---|---|
| CC1=COCO1.O=C=S | 40 ± 1 | 5 ± 1 |
| CC1(C=O)OCOC1=S | 50 ± 1 | 8 ± 1 |
| C[C@]12OCO[C@H]1S2.[C-]#[O+] | 52 ± 1 | 17 ± 1 |
| CC1(C=S)OCOC1=O | 58 ± 1 | 2 ± 1 |
| CC(=C=O)OCOC=S | 59 ± 1 | 39 ± 1 |
| CC(C=O)(C=S)OC=O | 60 ± 1 | 8 ± 1 |
| C=C1C(=O)SC1OCO | 71 ± 1 | 16 ± 1 |

CS[C@H](C)[C@H](Br)CN

| product | barrier (kcal/mol) | reaction energy (kcal/mol) |
|---|---|---|
| CSC(C)[C-](Br)C[NH3+] | 64 ± 1 | 59 ± 1 |
| CS/C(C)=C\Br.[CH2-][NH3+] | 90 ± 1 | 92 ± 1 |

C=NN(C)C(=N)CC

| product | barrier (kcal/mol) | reaction energy (kcal/mol) |
|---|---|---|
| C#N.CC/C(N)=N\C | 44 ± 1 | -9 ± 1 |
| C/N=N/C.CCC#N | 49 ± 1 | 11 ± 1 |
| C=NN(C)C#N.CC | 113 ± 1 | 22 ± 1 |

CN1[C@H]2C[C@@H]1N(CO)C[C@H]2Cl

| product | barrier (kcal/mol) | reaction energy (kcal/mol) |
|---|---|---|
| C=O.CN1[C@H]2C[C@@H]1NC[C@H]2Cl | 41 ± 1 | 17 ± 1 |

C[C@H]1C[C@H](C(=O)O)O1

| product | barrier (kcal/mol) | reaction energy (kcal/mol) |
|---|---|---|
| C=CC.O=CC(=O)O | 59 ± 1 | 15 ± 1 |
| C=CC(=O)O.CC=O | 61 ± 2 | 6 ± 1 |
| C=CCC(O)C(=O)O | 64 ± 1 | -7 ± 1 |
| CC1CC(=C(O)O)O1 | 79 ± 1 | 28 ± 1 |
| CC1CCO1.O=C=O | 81 ± 1 | -3 ± 1 |